Computed reactions, easiest found (electronic energies, gas phase; relative to separate molecules)

Reactant: [BH3-]C(C)C=[OH+]
Product: BC(C)CO
Reaction energy: -0.58 ± 0.02 eV
Barrier: 0.11 ± 0.02 eV

Reactant: [BH3-]C(C)C=[OH+]
Product: BC(O)CC
Reaction energy: -0.56 ± 0.02 eV
Barrier: 0.22 ± 0.02 eV

Reactant: [BH3-]C(C)C=[OH+]
Product: C[C@@H]1[BH2-][C@H]1[OH2+]
Reaction energy: 1.55 ± 0.02 eV
Barrier: 1.77 ± 0.02 eV

* * *

Reactant: NC1(Cl)N=C1O.O=C=C1N=N1
Product: N[C@@]1(Cl)N2N3N=C3C(=O)[C@]21O
Reaction energy: -0.57 ± 0.04 eV
Barrier: 0.80 ± 0.03 eV

Reactant: NC1(Cl)N=C1O.O=C=C1N=N1
Product: NC1(Cl)C(=O)N1N1NC1=C=O
Reaction energy: 0.26 ± 0.03 eV
Barrier: 1.52 ± 0.03 eV